Computed reactant, transition state and product (electronic energies, gas phase; ±0.8 kcal/mol)

CCC(C)=C=NC(=N)C#CBr → CCC(C)(C#N)C(Br)=C=C=N ([3,3] sigmatropic shift)

20
reactant, positions in Å
C 0.8 1.3 1.7
C 1.2 1.5 0.3
C 1.0 0.2 -0.6
C 1.3 0.3 -2.1
C 0.5 -0.9 -0.1
N 0.2 -2.0 0.4
C -1.2 -2.3 0.6
N -1.5 -3.4 1.0
C -2.1 -1.3 0.1
C -2.9 -0.4 -0.2
Br -4.0 0.9 -0.7
H -0.2 1.0 1.8
H 1.4 0.5 2.2
H 1.0 2.2 2.3
H 2.3 1.7 0.2
H 0.6 2.3 -0.2
H 0.7 1.1 -2.5
H 1.1 -0.6 -2.6
H 2.4 0.6 -2.2
H -2.5 -3.5 1.0

20
transition state, 18.9 kcal/mol above the reactant
C 0.5 1.3 1.8
C 0.8 1.5 0.3
C 0.5 0.2 -0.6
C 0.7 0.4 -2.1
C 0.9 -1.0 -0.0
N 0.6 -2.0 0.4
C -0.8 -2.4 0.6
N -1.0 -3.6 1.1
C -1.7 -1.4 0.1
C -1.4 -0.3 -0.4
Br -2.4 1.2 -1.0
H -0.5 0.9 1.9
H 1.2 0.5 2.2
H 0.7 2.2 2.3
H 1.8 1.8 0.1
H 0.1 2.2 -0.1
H 0.0 1.2 -2.4
H 0.6 -0.5 -2.6
H 1.8 0.8 -2.3
H -2.0 -3.7 1.2

20
product, -28.5 kcal/mol relative to the reactant
C 0.5 1.3 1.7
C 0.8 1.4 0.3
C 0.5 0.2 -0.5
C 0.8 0.4 -2.0
C 1.4 -0.9 -0.1
N 2.1 -1.7 0.3
C -1.8 -2.5 0.6
N -2.2 -3.6 1.1
C -1.3 -1.4 0.2
C -0.9 -0.3 -0.3
Br -2.3 1.0 -0.9
H -0.6 1.2 1.9
H 1.1 0.5 2.2
H 0.8 2.2 2.3
H 1.8 1.7 0.1
H 0.2 2.3 -0.2
H 0.1 1.2 -2.4
H 0.6 -0.5 -2.6
H 1.8 0.7 -2.2
H -3.2 -3.8 1.2

Changing bonds at start, saddle and product (Å; atoms numbered as listed): N6–C7 1.42, 1.52, 4.07; C3–C10 3.97, 2.05, 1.52


O/N=C1/SCCC12CC2 → CCC1=C(N=O)SCC1

18
reactant, positions in Å
O 0.5 -2.9 0.2
N -0.6 -2.4 -0.4
C -0.8 -1.1 -0.3
S -2.3 -0.5 -1.0
C -1.6 1.2 -1.1
C -0.7 1.3 0.1
C 0.1 0.0 0.2
C 1.5 0.1 -0.2
C 1.1 -0.1 1.3
H 1.0 -2.3 0.7
H -1.1 1.3 -2.0
H -2.5 1.9 -1.0
H -0.1 2.2 0.1
H -1.4 1.4 1.0
H 1.9 1.0 -0.5
H 2.0 -0.8 -0.6
H 1.3 -1.0 1.8
H 1.2 0.8 1.9

18
transition state, 48.3 kcal/mol above the reactant
O 0.3 -2.6 0.3
N -0.8 -2.3 -0.2
C -0.9 -1.0 -0.5
S -2.4 -0.3 -1.1
C -1.7 1.3 -1.4
C -0.6 1.4 -0.4
C 0.1 0.1 -0.2
C 1.5 -0.0 0.3
C 1.3 -0.7 1.6
H 0.6 -1.9 1.1
H -1.3 1.3 -2.4
H -2.5 2.0 -1.2
H 0.2 2.2 -0.7
H -0.9 1.7 0.6
H 1.9 0.9 0.3
H 2.1 -0.7 -0.4
H 2.1 -1.3 2.0
H 0.7 -0.2 2.4

18
product, 1.9 kcal/mol relative to the reactant
O 0.2 -2.9 -0.1
N -0.7 -2.4 -0.8
C -0.9 -1.0 -0.7
S -2.5 -0.4 -1.2
C -1.8 1.3 -1.3
C -0.6 1.3 -0.3
C -0.0 -0.1 -0.3
C 1.4 -0.3 0.3
C 1.4 -0.4 1.8
H 0.8 -1.3 2.1
H -1.4 1.4 -2.3
H -2.6 2.0 -1.1
H 0.1 2.1 -0.5
H -1.0 1.5 0.7
H 2.0 0.6 -0.0
H 1.8 -1.2 -0.2
H 2.4 -0.5 2.1
H 0.9 0.4 2.3

Changing bonds at start, saddle and product (Å; atoms numbered as listed): O1–H10 0.96, 1.10, 2.76; C7–C9 1.51, 2.36, 2.50; C9–H10 2.26, 1.50, 1.09